Lowest calculated barriers found (gas phase, electronic energies; reactants and products apart; closed-shell steps only; from a machine-learned potential)

reaction, barrier, reaction energy (kcal/mol)
C=C(CC(=O)CPS)C(C)=N >> C=C(/C=C(/[O-])CPS)C(C)=[NH2+]  40 ± 1  35 ± 1
C=C(CC(=O)CPS)C(C)=N >> CC1=C2COC(CPS)(C2)N1  53 ± 1  49 ± 1
O=C=NN=S >> N#COS#N  15 ± 1  3 ± 1
O=C=NN=S >> O=C1N=[N+]1[S-]  52 ± 2  20 ± 1
CC(C)=C/C(=C/N)N=O >> CC(C)=C/C(C=N)=N/O  3 ± 1  -7 ± 1
CC(C)=C/C(=C/N)N=O >> CC1(C)C=C(N=O)C1N  44 ± 1  21 ± 2
CC(C)=C/C(=C/N)N=O >> C=C(C)/C=C(\CN)N=O  46 ± 1  11 ± 1
CC(C)=C/C(=C/N)N=O >> C=C(C)C1/C(=C/N)N1O  51 ± 1  29 ± 1
CC(C)(N)/C=N\C#CO >> CC(C)([NH3+])/C=N\C#C[O-]  17 ± 1  15 ± 1
CC(C)(N)/C=N\C#CO >> CC1(C)C=N[C-]=C(O)[NH2+]1  31 ± 1  25 ± 1
CC(C)(N)/C=N\C#CO >> CC1(C)C=NC([C]O)N1  53 ± 1  -1 ± 1
CC(C)(N)/C=N\C#CO >> C[C@]1(N)C[C@H]1N=C=CO  61 ± 1  -3 ± 1
CSN1C=C1 >> C1=NC1.C=S  20 ± 1  -12 ± 1
CSN1C=C1 >> CSC1C=N1  25 ± 1  -40 ± 1
C=NC(N)(CO)NC >> C=N.CNC(=N)CO  47 ± 1  11 ± 1
C=NC(N)(CO)NC >> C=N/C(CO)=N\C.N  58 ± 1  11 ± 1
C=NC(N)(CO)NC >> C/N=C(/N)CO.C=N  61 ± 1  14 ± 1
C=NC(N)(CO)NC >> C/N=C(\N)CO.C=N  61 ± 1  10 ± 1
C=NC(N)(CO)NC >> CNC1(N)COCN1  62 ± 1  -6 ± 1
C/C(P)=C/N.OC=C=C(O)Cl >> C[C@](P)(C=N)[C@@H](O)/C=C(/O)Cl  28 ± 1  -34 ± 1
CN(C)C1=NN=C(S)C(F)C1 >> CN(C)C1=NNC(=S)C(F)C1  26 ± 1  -13 ± 1
CN(C)C1=NN=C(S)C(F)C1 >> CN(C)C1(F)CC=C(S)N=N1  45 ± 1  12 ± 1
CN(C)C1=NN=C(S)C(F)C1 >> CN(C)C1=C[C@H](F)[C@@H](S)N=N1  55 ± 1  15 ± 1
CN(C)C1=NN=C(S)C(F)C1 >> CN(C)[C@]12C[C@@]1(F)[C@@H](S)N=N2  74 ± 1  27 ± 1
CN(C)C1=NN=C(S)C(F)C1 >> CN(C)[C@H]1N=N[C@]2(S)[C@H]1[C@H]2F  74 ± 1  29 ± 1
CN(C)C1=NN=C(S)C(F)C1 >> CN(C)C1=C[C@H](F)[C@]2(S)NN12  79 ± 1  24 ± 1
CC1=C(Cl)C(=O)CO1 >> CC(=O)/C(Cl)=C1\CO1  52 ± 1  38 ± 1
CC1=C(Cl)C(=O)CO1 >> Cc1occ(O)c1Cl  74 ± 1  6 ± 1
CC1=C(Cl)C(=O)CO1 >> C=C1[OH+]CC([O-])=C1Cl  85 ± 1  67 ± 1
CC1=C(Cl)C(=O)CO1 >> C=C1OCC(O)=C1Cl  104 ± 1  15 ± 1
CSC(=O)/C=C(/C)F >> C=S.CC(F)C=C=O  61 ± 1  40 ± 1
CSC(=O)/C=C(/C)F >> COC(=S)/C=C(/C)F  64 ± 1  13 ± 1
CSC(=O)/C=C(/C)F >> C=C(F)/C=C(\O)SC  65 ± 1  17 ± 1
CSC(=O)/C=C(/C)F >> C=C=CC(=O)SC.F  81 ± 1  27 ± 1
CCN(C)C(=O)CBr >> CCN(C)/C(O)=C\Br  60 ± 1  27 ± 1
CCN(C)C(=O)CBr >> C/N=C(/O)CBr.C=C  63 ± 1  34 ± 1
CCN(C)C(=O)CBr >> C/N=C(\O)CBr.C=C  70 ± 1  36 ± 1
CCN(C)C(=O)CBr >> C=C.CNC(=O)CBr  88 ± 1  19 ± 1
CCN(C)C(=O)CBr >> C=NCC.O=CCBr  93 ± 1  38 ± 1
C1CO1.CN(C)C(N)N >> C[N+](C)(CC[O-])C(N)N  44 ± 1  1 ± 1